Isomers by computed energy, kcal/mol (gas phase, electronic energies; best shapes found; from a machine-learned potential, ±0.6 kcal/mol)

isomer,energy
CC1OPOC1(C)C,0
CC(=O)C(C)(C)OP,24
C[C@]1(OP)C[C@]1(C)O,46

---

isomer,energy
C[BH2-][OH+]C(=O)/C=C\CCC,0
C[BH2-][OH+]C(=O)CC1CCC1,5
C[BH2-][OH+]/C(O)=C\C1CCC1,26